Ring opening, calculated (electronic energies, gas phase; closed-shell steps only; machine-learned potential)

reaction energy, barrier in kJ/mol
C=C(F)CC1NN1 → C=C(F)C/C=[NH+]\[NH-]: +27 ± 2, 214 ± 2
O=CC1(BCCCl)CO1 → C=[O+]/C(=[BH-]/CCCl)C=O: +77 ± 3, 169 ± 3
S=C=C1[C@@H]2CO[C@@]1(Cl)C2 → [S-]C#CC1C[O+]=C(Cl)C1: +121 ± 9, 134 ± 9
O=CNC1=C(O)CN1 → C=C(O)C(=N)NC=O: -89 ± 2, 136 ± 2
CC1(S)SC=C1C=N → C/C(S)=C(\C=N)C=S: -12 ± 2, 125 ± 3
C[C@]1(O)N[C@@]1(C)[SiH3] → C/C(O)=[NH+]/[C-](C)[SiH3]: +91 ± 2, 205 ± 2